Calculated reaction energies (gas phase, electronic energies; products apart; closed-shell steps only)

Start: CC(C)(C)C[SiH3]
→ CC1(C)C[SiH2]C1.[H][H]: ΔE = 29.2 ± 0.4 kcal/mol  (loss of hydrogen)
→ CC(C)(C)C=[SiH2].[H][H]: ΔE = 54.1 ± 0.4 kcal/mol  (loss of hydrogen)
→ C.CC1(C)C[SiH2]1: ΔE = 30.2 ± 0.4 kcal/mol  (loss of methane)
→ C=C(C)C.C[SiH3]: ΔE = 19.6 ± 0.4 kcal/mol
→ C[SiH2]C(C)(C)C: ΔE = -7.7 ± 0.4 kcal/mol
→ CC(C)CC[SiH3]: ΔE = 1.8 ± 0.4 kcal/mol

Start: C[SiH2]N
→ [CH2-][SiH2][NH3+]: ΔE = 54.8 ± 0.2 kcal/mol  ([1,3] hydrogen shift)
→ C[SiH]=N.[H][H]: ΔE = 54.1 ± 0.2 kcal/mol  (loss of hydrogen)
→ C=[SiH]N.[H][H]: ΔE = 55.6 ± 0.2 kcal/mol  (loss of hydrogen)
→ C.N=[SiH2]: ΔE = 50.9 ± 0.2 kcal/mol  (loss of methane)
→ NC[SiH3]: ΔE = 35.1 ± 0.2 kcal/mol

Start: NCC[SiH2]N
→ C1C[SiH2]N1.N: ΔE = 25.2 ± 0.4 kcal/mol  (loss of ammonia)
→ C=C.N[SiH2]N: ΔE = 2.6 ± 0.3 kcal/mol  (loss of ethylene)
→ N[SiH]1CCN1.[H][H]: ΔE = 10.9 ± 0.3 kcal/mol  (loss of hydrogen)
→ C=C[SiH2]N.N: ΔE = 16.3 ± 0.3 kcal/mol  (loss of ammonia)
→ C=CN.N[SiH3]: ΔE = 29.0 ± 0.3 kcal/mol
→ N=[SiH]CCN.[H][H]: ΔE = 56.2 ± 0.4 kcal/mol  (loss of hydrogen)
→ NC/C=[SiH]\N.[H][H]: ΔE = 53.7 ± 0.3 kcal/mol  (loss of hydrogen)
→ C=N.C[SiH2]N: ΔE = 20.9 ± 0.3 kcal/mol